Calculated reactions, lowest barriers found (electronic energies, gas phase; relative to the pair in contact; products in contact; machine-learned potential)

From CF.[Cl-]
- CCl.[F-]: activation energy 29.6 ± 0.3 kcal/mol, ΔE 26.2 ± 0.2 kcal/mol

* * *

From CC(C)CF.[Br-]
- CC(C)CBr.[F-]: activation energy 36.4 ± 0.4 kcal/mol, ΔE 33.1 ± 0.5 kcal/mol
- C=CC.CBr.[F-]: activation energy 81.3 ± 0.5 kcal/mol, ΔE 49.9 ± 0.5 kcal/mol
- C=CC.CF.[Br-]: activation energy 114.3 ± 0.4 kcal/mol, ΔE 23.3 ± 0.4 kcal/mol

* * *

From C=[O+]C.CC(C)(C)CF
- CC[C+](C)C.COCF: activation energy 14.3 ± 0.6 kcal/mol, ΔE -5.6 ± 0.6 kcal/mol

* * *

From C=[O+]C.FCc1ccco1
- C=C1C=CC=[O+]1.COCF: activation energy 6.8 ± 0.7 kcal/mol, ΔE -8.2 ± 0.7 kcal/mol
- COC.F/C=C1\C=CC=[O+]1: activation energy 20.6 ± 0.7 kcal/mol, ΔE 4.6 ± 0.7 kcal/mol
- C=O.C[o+]1cccc1CF: activation energy 54.2 ± 0.7 kcal/mol, ΔE 15.6 ± 0.7 kcal/mol
- C=C1C=CC=[O+]1.C=O.CF: activation energy 55.5 ± 0.7 kcal/mol, ΔE 1.9 ± 0.7 kcal/mol
- FCC12C=CC[O+]1COC2: activation energy 76.3 ± 2.1 kcal/mol, ΔE -9.1 ± 0.7 kcal/mol

* * *

From FCF.[Br-]
- FCBr.[F-]: activation energy 42.7 ± 0.3 kcal/mol, ΔE 41.0 ± 0.4 kcal/mol

* * *

From CC(=O)OC(=O)CCC(=O)O.[Cl-]
- CC(=O)Cl.O=C([O-])CCC(=O)O: activation energy 23.9 ± 0.9 kcal/mol, ΔE 19.0 ± 0.8 kcal/mol

* * *

From C#CCCF.[CH2-]C#N
- CC#N.[CH-]=C=CCF: activation energy 10.7 ± 0.6 kcal/mol, ΔE -3.5 ± 0.6 kcal/mol
- [CH-]=C(CC#N)CCF: activation energy 16.5 ± 0.6 kcal/mol, ΔE -8.7 ± 0.6 kcal/mol
- C#CCCCC#N.[F-]: activation energy 19.9 ± 0.6 kcal/mol, ΔE -25.6 ± 0.6 kcal/mol
- N#CCCCF.[C-]#C: activation energy 54.1 ± 0.6 kcal/mol, ΔE 0.9 ± 0.6 kcal/mol

* * *

From C=CCCC(=O)OC(C)=O.C=C[O-]
- C=CCCC([O-])(OC=C)OC(C)=O: activation energy 2.1 ± 0.5 kcal/mol, ΔE -0.4 ± 0.5 kcal/mol